Isomers, calculated energies in kcal/mol (gas phase, electronic energies; best shapes found; from a machine-learned potential)

isomer,energy
CC1CCCC[Si]1=O,0.0
C[C@@H]1C[C@@H]2CC[Si@@]21O,7.4 ± 0.6
CCCC1CC[Si]1=O,16.9 ± 0.6
CC[C@H]1C[C@@H](C)[Si]1=O,17.4 ± 0.6

---

isomer,energy
OP1CNCC1OCS,0.0
OC1CNCP1OCS,3.2 ± 0.6
CNCP(C=O)OCS,15.1 ± 0.6
O=CCNCPOCS,18.6 ± 0.6
C=NCP(CO)OCS,18.6 ± 0.6

---

isomer,energy
CC1(C)SC12C=C(F)CCC2,0.0
C=C(C)C1(S)C=C(F)CCC1,8.3 ± 0.8
C[C@@H]1C[C@H]2C(F)=CCC[C@@]12S,9.3 ± 0.8

---

isomer,energy
CN=C=C1CCCC1C,0.0
C=NC#CC(C)CCC,25.6 ± 0.6
C=CCCCC#CNC,31.5 ± 0.6

---

isomer,energy
C=C(C)/C=C/C#[N+][O-],0.0
CC1=CC=C=NOC1,19.4 ± 0.6
C=C(C)C1C=C1N=O,50.5 ± 0.6

---

isomer,energy
CO/C(C)=N/S,0.0
CO/C(C)=[NH+]/[S-],9.9 ± 2.0
C/C=N/SOC,14.3 ± 2.0
COC(C)N=S,28.1 ± 2.0